Lowest calculated barriers found (gas phase, no zero-point energy; reactants and products apart; closed-shell steps only)

**C=CC(C)SN.FC1CC[SiH2]1**
1. C=C[C@H](C)SN[SiH2][C@@H](F)CC; Ea = 39 ± 1 kcal/mol, ΔE -41 ± 1 kcal/mol
2. C[C@H](SN)[C@H]1C[SiH2]CC[C@@H]1F; Ea = 51 ± 1 kcal/mol, ΔE -51 ± 1 kcal/mol
**C#CNC(=N)Cl.N#C/N=N/CO**
1. C#CNC(N)(Cl)N(C#N)/N=C/O; Ea = 23 ± 1 kcal/mol, ΔE -25 ± 1 kcal/mol
2. N=C(Cl)NC1=CN=C=NN1CO; Ea = 40 ± 1 kcal/mol, ΔE -22 ± 1 kcal/mol
**OC1=CC12CC2**
1. O[C]C=C1CC1; Ea = 33 ± 1 kcal/mol, ΔE 11 ± 1 kcal/mol
2. CCC1=CC1=O; Ea = 48 ± 1 kcal/mol, ΔE -39 ± 1 kcal/mol
3. O=C=CC1CC1; Ea = 59 ± 1 kcal/mol, ΔE -50 ± 1 kcal/mol
4. O=C1CC12CC2; Ea = 66 ± 1 kcal/mol, ΔE -26 ± 1 kcal/mol
5. C=CC1C=C1O; Ea = 67 ± 1 kcal/mol, ΔE -16 ± 1 kcal/mol
**C=CSNNC.ClC1(Br)CSC1**
1. CNN/[S+]=C/CCC(Cl)(Br)C[S-]; Ea = 58 ± 2 kcal/mol, ΔE 25 ± 3 kcal/mol
**O=C1OC1(Cl)Cl.P/C=C/CC=S**
1. O[C@]1([C@H](P)/C=C/C=S)OC1(Cl)Cl; Ea = 36 ± 1 kcal/mol, ΔE -26 ± 1 kcal/mol
**C=CN(C(=C)C)C(C)O**
1. C=CN=C(C)C.CC=O; Ea = 32 ± 1 kcal/mol, ΔE 6 ± 1 kcal/mol
2. C=C(C)/N=C/C.CC=O; Ea = 35 ± 1 kcal/mol, ΔE 6 ± 1 kcal/mol
3. C=CNC(=C)C.CC=O; Ea = 45 ± 1 kcal/mol, ΔE 9 ± 1 kcal/mol
4. C=CN(C=C)C(=C)C.O; Ea = 59 ± 1 kcal/mol, ΔE 13 ± 1 kcal/mol
5. C=CNC(=C)C.C=CO; Ea = 75 ± 1 kcal/mol, ΔE 18 ± 1 kcal/mol
6. C/C=N\C(C)O.C=C=C; Ea = 76 ± 1 kcal/mol, ΔE 32 ± 1 kcal/mol
7. C=CN1[C@H](C)CO[C@H]1C; Ea = 77 ± 1 kcal/mol, ΔE -7 ± 1 kcal/mol